Calculated reactions and barriers (electronic energies, gas phase; relative to separate molecules; products apart, ions in contact; from a machine-learned potential)

reactant: C=NC1=[N:1][O:2]C(=[CH2:3])C1
product: C=NC1=[N:1][CH2:3]C(=[O:2])C1
bonds: broken N1–O2; formed N1–C3
barrier: 34 ± 2 kcal/mol
reaction energy: -42 ± 1 kcal/mol

reactant: C=C1CC(N=[CH2:1])=[N:2]O1
product: C=C1CC2=N[CH2:1][N:2]2O1
bonds: formed C1–N2
barrier: 41 ± 1 kcal/mol
reaction energy: 29 ± 1 kcal/mol

reactant: C=NC1=N[O:1][C:2](=C)[CH2:3]1
product: C=N/C(N=[O:1])=[CH:3]/[CH:2]=C
bonds: broken O1–C2, C3–H4; formed C2–H4
barrier: 94 ± 1 kcal/mol
reaction energy: 26 ± 2 kcal/mol

reactant: CO/[CH:4]=C/C=[CH2:3].CS[C:1](CCl)=[O:2]
product: CO[C@@H:4]1C=C[CH2:3][O:2][C@:1]1(CCl)SC
bonds: formed C1–C4, O2–C3
barrier: 36 ± 1 kcal/mol
reaction energy: -10 ± 1 kcal/mol

reactant: CO/[CH:3]=C/C=[CH2:2].O=C(CCl)S[CH3:1]
product: CO[CH2:3]/C=C\[CH2:2][CH2:1]SC(=O)CCl
bonds: broken C1–H4; formed C1–C2, H4–C3
barrier: 66 ± 1 kcal/mol
reaction energy: -14 ± 1 kcal/mol

reactant: C[Si](C)(C)C[C:1](=O)[S:2]C.[N+](#[CH:3])[O-:4]
product: C[Si](C)(C)C[C:1](=O)[O:4]/N=[CH:3]\[S:2]C
bonds: broken C1–S2; formed C1–O4, S2–C3
barrier: 19 ± 1 kcal/mol
reaction energy: -33 ± 1 kcal/mol

reactant: C#[N+:2][O-:3].C[Si](C)(C)CC(=O)[S:1]C
product: C#[N:2].C[Si](C)(C)CC(=O)[S:1](C)=[O:3]
bonds: broken N2–O3; formed S1–O3
barrier: 49 ± 1 kcal/mol
reaction energy: -28 ± 1 kcal/mol

reactant: C/C(=C(\N)NO)[C:1]1([Cl:2])C=C1
product: CC(/C(N)=[NH+]/O)=[C:1]1C=C1.[Cl-:2]
bonds: broken C1–Cl2
barrier: 7 ± 1 kcal/mol
reaction energy: -15 ± 1 kcal/mol

reactant: C/C(=C(\N)[NH:1]O)[C:2]1(Cl)C=[CH:3]1
product: CC(/C(N)=[N:1]\O)=[C:2](\Cl)C=[CH2:3]
bonds: broken N1–H4, C2–C3; formed C3–H4
barrier: 40 ± 1 kcal/mol
reaction energy: -46 ± 1 kcal/mol

reactant: C/[C:1](=C(\N)[NH:2]O)C1(Cl)C=C1
product: C[CH:1](/C(N)=[N:2]/O)C1(Cl)C=C1
bonds: broken N2–H3; formed C1–H3
barrier: 46 ± 1 kcal/mol
reaction energy: -20 ± 1 kcal/mol

reactant: C/C(=C(\N)N[OH:1])C1(Cl)[CH:2]=[CH:3]1
product: CC1=C(N)N[O:1][C@H:3]2[C@]1(Cl)[CH2:2]2
bonds: broken O1–H4; formed O1–C3, C2–H4
barrier: 48 ± 1 kcal/mol
reaction energy: -31 ± 1 kcal/mol

reactant: N/C(=C(/C1(Cl)[CH:3]=[CH:4]1)[CH3:1])[NH:2]O
product: N/C(C(C1(Cl)[CH2:3][CH2:4]1)=[CH2:1])=[N:2]\O
bonds: broken C1–H5, N2–H6; formed C3–H5, C4–H6
barrier: 54 ± 1 kcal/mol
reaction energy: -40 ± 1 kcal/mol